Lowest calculated barriers found (electronic energies, gas phase; products apart; ±0.6 kcal/mol)

Reactions of C[C@@H]1O[C@H](C(=O)F)O1
- CC=O.O=CC(=O)F: activation energy 38.9 kcal/mol, reaction energy 0.5 kcal/mol